Reactions found by calculation (gas phase, electronic energies; relative to separate molecules; machine-learned potential, ±4 kJ/mol)

CC(Cl)[C:1](=O)[Br:2].ONCN[CH:4]=[CH2:3]>>C[C@H](Cl)[C:1](=O)[CH2:3][C@@H:4](NCNO)[Br:2]
broken C1-Br2; formed C1-C3, Br2-C4
Ea = 31 kJ/mol; ΔE = -98 kJ/mol

C[CH:1](Cl)C(Br)=[O:2].ONCN[CH:4]=[CH2:3]>>C/[C:1](Cl)=C(/Br)[O:2][CH:4](NCNO)[CH3:3]
broken C1-H5; formed O2-C4, H5-C3
Ea = 106 kJ/mol; ΔE = 2 kJ/mol

CC(Cl)[C:1](Br)=[O:2].ONC[NH:4]C=[CH2:3]>>C[C@H](Cl)[C@H:1](Br)[O:2][CH2:3]/C=[N:4]/CNO
broken N4-H5; formed C1-H5, O2-C3
Ea = 205 kJ/mol; ΔE = -6 kJ/mol